Ring closure (ring of 4): 10 computed examples (gas phase, electronic energies; closed-shell steps only)

barrier, reaction energy in kcal/mol
- O=C(/C=C/CO)OC(F)(F)F → OCC1C=C(OC(F)(F)F)O1: 58.3 ± 0.8, 36.8 ± 0.8
- C=NC1=CC/C1=N\C → C/N=C1\CC2CN=C12: 55.7 ± 0.6, 32.8 ± 0.6
- C=C=C(O)C(=C)C=C → C=CC1=C(O)C(=C)C1: 31.0 ± 0.3, -13.8 ± 0.3
- O=C/C=C\CO → OCC1C=CO1: 51.2 ± 0.2, 23.0 ± 0.2
- C=NC1=COCCC1=C → C=C1CCOC2CN=C12: 42.4 ± 0.7, 14.5 ± 0.6
- C=C=C(O)C(=C)C=C → C=C=C(O)C1=CCC1: 42.8 ± 0.4, 6.2 ± 0.3
- C=C(/C=N/OC)CCl → CON1C=C(CCl)C1: 45.0 ± 0.6, 26.8 ± 0.6
- CCC(=O)/C=C\CO → CCC1=CC(CO)O1: 52.4 ± 0.3, 23.6 ± 0.3
- O=C(S)/C=C/CO → OCC1C=C(S)O1: 55.1 ± 0.5, 31.9 ± 0.5
- O=C(Cl)/C=C\CO → OCC1C=C(Cl)O1: 56.6 ± 0.5, 31.6 ± 0.5